Lowest calculated barriers found (gas phase, no zero-point energy; products apart; closed-shell steps only; machine-learned potential)

C=C=CCF

| product | barrier (kJ/mol) | reaction energy (kJ/mol) |
|---|---|---|
| C=CC(=C)F | 258 ± 2 | -73 ± 1 |
| C=C/C=C/F | 272 ± 1 | -62 ± 2 |
| C#CC=C.F | 279 ± 2 | +46 ± 1 |
| C=C=C=C.F | 305 ± 1 | +81 ± 2 |
| C=C1CC1F | 315 ± 8 | +36 ± 1 |
| C#C/C=C/F.[H][H] | 325 ± 2 | +146 ± 2 |
| FCC1=CC1 | 351 ± 2 | +85 ± 1 |

* * *

COC=C=CC[SiH3]

| product | barrier (kJ/mol) | reaction energy (kJ/mol) |
|---|---|---|
| C#CCC[SiH3].C=O | 224 ± 2 | +55 ± 2 |
| C#CC=C.CO[SiH3] | 249 ± 2 | -16 ± 2 |
| C/C(C=O)=C/C[SiH3] | 284 ± 2 | -151 ± 2 |
| C#CCOC.C=[SiH2] | 287 ± 2 | +201 ± 2 |

* * *

CC(=O)CC=C=CCC1CC1

| product | barrier (kJ/mol) | reaction energy (kJ/mol) |
|---|---|---|
| CC1=CC/C(=C/CC2CC2)O1 | 283 ± 2 | -67 ± 2 |
| C/C=C/CC=C=CCC(C)=O | 300 ± 9 | -32 ± 2 |
| C=CCCC=C=CCC(C)=O | 303 ± 9 | -24 ± 2 |

* * *

O=[N+]([O-])CC=C=CBr

| product | barrier (kJ/mol) | reaction energy (kJ/mol) |
|---|---|---|
| C=C/C(=C\Br)ON=O | 168 ± 2 | -60 ± 2 |
| C#CC(Br)O[N+](=C)[O-] | 225 ± 2 | +119 ± 2 |
| O=C/C(Br)=C\CN=O | 243 ± 2 | -108 ± 2 |
| O=NOCC=C=CBr | 261 ± 2 | +8 ± 2 |

* * *

C=CCC=C=CCP(C)C

| product | barrier (kJ/mol) | reaction energy (kJ/mol) |
|---|---|---|
| C=C/C=C/C=C/CP(C)C | 271 ± 3 | -88 ± 3 |
| C#C.C=C/C=C/CP(C)C | 281 ± 3 | +99 ± 3 |
| C/C=C/C=C=CCP(C)C | 328 ± 3 | -25 ± 3 |
| CP(C)CC1C=CCC=C1 | 361 ± 9 | -140 ± 3 |
| CP(C)CC1C=CC=CC1 | 370 ± 9 | -142 ± 3 |

* * *

C#CC=C=CC

| product | barrier (kJ/mol) | reaction energy (kJ/mol) |
|---|---|---|
| C=CC1=CC1=C | 217 ± 1 | +27 ± 1 |
| C=C=CC#CC | 273 ± 1 | -12 ± 1 |
| C#C/C=C\C=C | 292 ± 1 | -65 ± 1 |

* * *

CC=C=CC(=O)OC

| product | barrier (kJ/mol) | reaction energy (kJ/mol) |
|---|---|---|
| CC#C/C=C(\O)OC | 216 ± 2 | +76 ± 1 |
| COc1ccc(C)o1 | 251 ± 1 | -43 ± 2 |
| CC#CC=C=O.CO | 276 ± 1 | +164 ± 1 |
| C=C/C=C\C(=O)OC | 289 ± 1 | -55 ± 1 |
| CC=C=C=C(O)OC | 291 ± 1 | +144 ± 1 |
| C#CC=C.COC=O | 359 ± 1 | +130 ± 1 |

* * *

CC=C=Cc1ccccc1

| product | barrier (kJ/mol) | reaction energy (kJ/mol) |
|---|---|---|
| C/C=C1/C=C2C=CC=CC21 | 210 ± 2 | +131 ± 2 |
| C=C/C=C\c1ccccc1 | 295 ± 2 | -46 ± 2 |
| C/C=C1\C=C2C=CC1C=C2 | 411 ± 2 | +318 ± 2 |